Computed reactions and their energies (electronic energies, gas phase; reactants and products apart; closed-shell steps only)

CS/C=C(\C)C=O
  C.C=C(C=O)C=S   ΔE 1.01 ± 0.02 eV  (loss of methane)
  C=C(/C=[S+]/C)C[O-]   ΔE 3.26 ± 0.09 eV  ([1,3] hydrogen shift)

---

N#C/C=C\S.[CH2-][S+](C)C
  C[S+](C)CC(S)[CH-]C#N   ΔE -0.29 ± 0.03 eV  (addition)
  CSC.N#C[C@@H]1C[C@@H]1S   ΔE -1.81 ± 0.03 eV

---

CC(C)(O)C(F)CS
  C=C(C)C(F)CS.O   ΔE 0.72 ± 0.02 eV  (loss of water)
  CC(C)=C(F)CS.O   ΔE 0.66 ± 0.02 eV  (loss of water)
  C=C(F)C(C)(C)O.S   ΔE 0.93 ± 0.02 eV  (loss of hydrogen sulfide)
  C.CC(=O)C(F)CS   ΔE 0.45 ± 0.02 eV  (loss of methane)
  CC(C)=O.FCCS   ΔE 0.60 ± 0.02 eV  (loss of acetone)
  CC(C)(O)CC(F)S   ΔE 0.10 ± 0.02 eV
  CC1(C)[C@H](F)[C@@H]1S.O   ΔE 1.19 ± 0.02 eV  (loss of water)

---

CS/C(B(C)N)=C(/F)CN
  CB(N)F.CSC#CCN   ΔE -0.02 ± 0.03 eV
  C.CB(N)C(=S)/C(F)=C\N   ΔE 0.31 ± 0.03 eV  (loss of methane)
  CSC(=C=CN)B(C)N.F   ΔE 1.00 ± 0.03 eV  (loss of hydrogen fluoride)
  CS[C@@]1([C@@H](F)CN)NB1C   ΔE 1.49 ± 0.03 eV
  CB=N.CS/C=C(/F)CN   ΔE 1.64 ± 0.03 eV
  C[NH2+]B(C)/C([S-])=C(\F)CN   ΔE 1.69 ± 0.03 eV  ([1,4] shift of a group)

---

C=C1CC(=C)C1.NCC=S
  C=C1C=C(CC(S)CN)C1   ΔE -1.17 ± 0.03 eV  (addition)
  C=C1CC(C)(NCC=S)C1   ΔE -1.00 ± 0.03 eV  (addition)
  C=C1CC(CNCC=S)C1   ΔE -0.82 ± 0.03 eV  (addition)

---

C=C1NCOC1=O
  C=NC(=C)C(=O)O   ΔE 0.28 ± 0.02 eV
  CC1=NCOC1=O   ΔE -0.56 ± 0.02 eV
  C=C(C=O)NC=O   ΔE -0.09 ± 0.02 eV
  CC(=C=O)NC=O   ΔE 0.43 ± 0.02 eV

---

C=C(C)/C(=C\NC)CNC
  C/N=C/C(CNC)=C(C)C   ΔE -0.10 ± 0.03 eV  ([1,5] hydrogen shift)
  C=C(C)C(=C)CNC.C=N   ΔE 0.91 ± 0.03 eV
  CC/C(C)=C(\C=N)CNC   ΔE -0.37 ± 0.03 eV  ([1,5] shift of a group)

---

CC1C(=S)/C1=N\CBr
  C/C=C1/S/C1=N\CBr   ΔE -0.89 ± 0.02 eV  ([1,3] shift of a group)
  C=N/C([C]SBr)=C/C   ΔE -0.55 ± 0.02 eV
  CC1C(S)=C1/N=C\Br   ΔE -0.09 ± 0.02 eV  ([1,5] hydrogen shift)
  C=NC1=C(SBr)C1C   ΔE 0.16 ± 0.02 eV  ([1,5] shift of a group)